Computed reactions and their energies (gas phase, electronic energies; relative to separate molecules; ±3 kJ/mol)

Start: CC1NSC1=O.CO/N=C(\S)Br

| product | reaction energy (kJ/mol) |
|---|---|
| CO/N=C(/Br)SC(=O)C(C)NS | -57 |

Start: C[C@@H]1C[C@]2(Cl)[C@H](N)O[C@]12C

| product | reaction energy (kJ/mol) |
|---|---|
| CC(=O)C(C)C/C(Cl)=C/N | -91 |
| CC(=O)C(C)C/C(Cl)=C\N | -79 |
| C[C@@H]1C[C@](Cl)(C=N)[C@]1(C)O | -22 |
| C=C1[C@H](C)C[C@]1(Cl)[C@H](N)O | -9 |